Calculated reactions and barriers (gas phase, electronic energies; products apart, ions in contact; closed-shell steps only; from a machine-learned potential)

CBC[NH:1]C(C)=[O:2]>>CBC/[N:1]=C(\C)[OH:2]
broken N1–H3; formed O2–H3
Ea = 195 ± 2 kJ/mol   reaction energy +60 ± 2 kJ/mol

CBC[NH:1][C:2](=O)[CH3:3]>>CBC[N:1]=[C:2]=O.[CH4:3]
broken N1–H4, C2–C3; formed C3–H4
Ea = 360 ± 2 kJ/mol   reaction energy +65 ± 2 kJ/mol

CC(=O)[NH:3][CH2:2][BH:1]C>>CC(=O)[N:3]=[CH2:2].C[BH2:1]
broken B1–C2, N3–H4; formed B1–H4
Ea = 381 ± 2 kJ/mol   reaction energy +178 ± 2 kJ/mol

---

CC/C(=C1\OCC[CH2:3]1)[CH2:1][NH2:2]>>CCC(C1=[CH:3]CCO1)=[CH2:1].[NH3:2]
broken C1–N2, C3–H4; formed N2–H4
Ea = 232 ± 3 kJ/mol   reaction energy +44 ± 3 kJ/mol

CC/C(CN)=[C:1]1/CC[CH2:2][O:3]1>>CC/C(CN)=[CH:1]/CC[CH:2]=[O:3]
broken C1–O3, C2–H4; formed C1–H4
Ea = 426 ± 9 kJ/mol   reaction energy +20 ± 3 kJ/mol

---

N=C1CC[NH:1][CH:2]([Cl:3])S1>>N=C1CC[N:1]=[CH:2]S1.[ClH:3]
broken N1–H4, C2–Cl3; formed Cl3–H4
Ea = 71 ± 2 kJ/mol   reaction energy +33 ± 2 kJ/mol

Cl[CH:3]1[NH:2]CCC(=[NH:1])[S:4]1>>Cl/[CH:3]=[N:2]/CCC([NH2:1])=[S:4]
broken N2–H5, C3–S4; formed N1–H5
Ea = 200 ± 2 kJ/mol   reaction energy -1 ± 2 kJ/mol

N=C1CC[NH:1][CH:2](Cl)[S:3]1>>N=C(CC/[N:1]=[CH:2]\Cl)[SH:3]
broken N1–H4, C2–S3; formed S3–H4
Ea = 202 ± 2 kJ/mol   reaction energy +43 ± 2 kJ/mol

---

C[C@H]1C[SiH2:1]CC(=O)[C@H]1[O:2][Br:3]>>C[C@H]1C[Si@@H:1]2CC(=O)[C@H]1[O:2]2.[BrH:3]
broken Si1–H4, O2–Br3; formed Si1–O2, Br3–H4
Ea = 206 ± 9 kJ/mol   reaction energy -194 ± 3 kJ/mol

C1[SiH2]C[C@H:2]([CH3:1])[C@H:4]([O:5][Br:6])C1=[O:3]>>C([SiH2]C[CH:2]=[CH2:1])C(=[OH+:3])[CH:4]=[O:5].[Br-:6]
broken C1–H7, C2–C4, O5–Br6; formed O3–H7
Ea = 260 ± 3 kJ/mol   reaction energy +122 ± 9 kJ/mol

---

CC(/[C:1](C)=C/[OH:2])[C:3]#[C:4]CCl>>C[C@@H]1[C@@:1](C)(C=[O:2])/[C:3]1=[CH:4]/CCl
broken O2–H5; formed C1–C3, C4–H5
Ea = 210 ± 3 kJ/mol   reaction energy -36 ± 3 kJ/mol

CC(/[C:1](C)=C/[OH:2])[C:3]#[C:4]CCl>>C[C@@H]1[C@:1](C)(C=[O:2])/[C:3]1=[CH:4]/CCl
broken O2–H5; formed C1–C3, C4–H5
Ea = 221 ± 3 kJ/mol   reaction energy -32 ± 3 kJ/mol

CC(C#CCCl)/[C:1](C)=[CH:2]/O>>C[C@@H](C#CCCl)[C@@H:1](C)[C:2]O
broken C2–H3; formed C1–H3
Ea = 261 ± 3 kJ/mol   reaction energy +186 ± 3 kJ/mol

CC(C#CCCl)/[C:1](C)=C/[OH:2]>>C[C@@H](C#CCCl)[C@@H:1](C)C=[O:2]
broken O2–H3; formed C1–H3
Ea = 279 ± 3 kJ/mol   reaction energy -30 ± 3 kJ/mol

C/C(=C\O)[CH:1](C)[C:2]#[C:3]CCl>>C/C(=C\O)[C:1]1(C)[CH:2]=[C:3]1CCl
broken C1–H4; formed C1–C3, C2–H4
Ea = 280 ± 3 kJ/mol   reaction energy +73 ± 3 kJ/mol

---

C/[CH:1]=C1/[CH2:2][N:3]1/C=N\[OH:4]>>C[CH:1]1C(=[CH2:2])[N-:3]C=N[OH+:4]1
broken C2–N3; formed C1–O4
Ea = 112 ± 9 kJ/mol   reaction energy +13 ± 2 kJ/mol

C/[CH:1]=[C:2]1/CN1/C=N\[OH:3]>>C[CH2:1][C:2]12CN1C=N[O:3]2
broken O3–H4; formed C1–H4, C2–O3
Ea = 166 ± 3 kJ/mol   reaction energy -114 ± 2 kJ/mol

C/C=C1/[CH2:1][N:2]1/C=N\[OH:3]>>C/C=C([CH3:1])\[N:2]=C\N=[O:3]
broken C1–N2, O3–H4; formed C1–H4
Ea = 217 ± 3 kJ/mol   reaction energy -55 ± 9 kJ/mol

C/C=[C:1]1/C[N:2]1/C=N\[OH:3]>>C/C=[CH:1]/C/[N:2]=C/N=[O:3]
broken C1–N2, O3–H4; formed C1–H4
Ea = 257 ± 2 kJ/mol   reaction energy -36 ± 9 kJ/mol

---

C[C:3]1([CH2:2][BH2:1])CCC(=O)[O:4]1>>C[C:3](CCC(=O)[O:4][BH2:1])=[CH2:2]
broken B1–C2, C3–O4; formed B1–O4
Ea = 66 ± 3 kJ/mol   reaction energy -60 ± 3 kJ/mol

BC[C:1]1([CH3:2])CCC(=[O:3])[O:4]1>>BC[C:1](CCC([OH:3])=[O:4])=[CH2:2]
broken C1–O4, C2–H5; formed O3–H5
Ea = 265 ± 3 kJ/mol   reaction energy +45 ± 3 kJ/mol

BCC1(C)C[CH2:1]C(=[O:2])O1>>BCC1(C)C[CH:1]=C([OH:2])O1
broken C1–H3; formed O2–H3
Ea = 328 ± 3 kJ/mol   reaction energy +105 ± 3 kJ/mol

---

C=C/[CH:1]=C\S(C)(=O)=[O+][BH3-:2]>>C=C[CH2:1]C=S(C)(=O)O[BH2:2]
broken B2–H3; formed C1–H3
Ea = 86 ± 3 kJ/mol   reaction energy -16 ± 3 kJ/mol

---

N=C(Cl)[C@:1]12[CH2:2][C@H:3]1[O:4]2>>N=C(Cl)[C:1]([CH:3]=[CH2:2])=[O:4]
broken C1–C2, C3–O4
Ea = 87 ± 2 kJ/mol   reaction energy -229 ± 2 kJ/mol

N=C(Cl)[C@:1]12[CH2:2][C@H:3]1[O:4]2>>N=C(Cl)[C:1](=[CH2:2])[CH:3]=[O:4]
broken C1–O4, C2–C3
Ea = 95 ± 2 kJ/mol   reaction energy -232 ± 2 kJ/mol

---

CCN(CC)[C@H](C)[C@@H:1]([CH3:2])[F:3]>>CCN(CC)C(C)[CH:1]=[CH2:2].[FH:3]
broken C1–F3, C2–H4; formed F3–H4
Ea = 245 ± 3 kJ/mol   reaction energy +68 ± 3 kJ/mol

CCN(CC)[C@H:1](C)[C@@H:2](C)[F:3]>>CCN(CC)/[C:1](C)=[CH:2]/C.[FH:3]
broken C1–H4, C2–F3; formed F3–H4
Ea = 262 ± 3 kJ/mol   reaction energy +43 ± 3 kJ/mol

CC[N:1](CC)[C@H](C)[C@@H:2](C)F>>CC[NH+:1](CC)C(C)[C-:2](C)F
broken C2–H3; formed N1–H3
Ea = 289 ± 3 kJ/mol   reaction energy +261 ± 3 kJ/mol

CC[N:3]([C@H](C)[C@@H](C)F)[CH2:2][CH3:1]>>CC[NH:3][C@H](C)[C@@H](C)F.[CH2:1]=[CH2:2]
broken C1–H4, C2–N3; formed N3–H4
Ea = 303 ± 3 kJ/mol   reaction energy +77 ± 3 kJ/mol

CCN(CC)[C@H:1]([CH3:2])[C@@H:3](C)F>>CCN(CC)/[CH:1]=[C:3](/C)F.[CH4:2]
broken C1–C2, C3–H4; formed C2–H4
Ea = 436 ± 9 kJ/mol   reaction energy +74 ± 3 kJ/mol

CC[N:1](CC)[C@H:2](C)[C@@H:3](C)F>>CC[N:1](CC)[C:3](C)(F)[CH2:2]C
broken N1–C2, C3–H4; formed N1–C3, C2–H4
Ea = 478 ± 3 kJ/mol   reaction energy -34 ± 3 kJ/mol

---

CC(=[O:1])[O:2][CH:3](P(C)F)[OH:4]>>CC([OH:1])=[O:2].CP(F)[CH:3]=[O:4]
broken O2–C3, O4–H5; formed O1–H5
Ea = 87 ± 3 kJ/mol   reaction energy +54 ± 3 kJ/mol

CC(=O)OC(O)[P:1]([CH3:2])[F:3]>>CC(=O)OC(O)[P:1]=[CH2:2].[FH:3]
broken P1–F3, C2–H4; formed F3–H4
Ea = 301 ± 3 kJ/mol   reaction energy +176 ± 3 kJ/mol

CP(F)C(O)OC([CH3:1])=[O:2]>>CP(F)C(O)OC(=[CH2:1])[OH:2]
broken C1–H3; formed O2–H3
Ea = 318 ± 3 kJ/mol   reaction energy +122 ± 3 kJ/mol

CP(F)C(O)[O:3][C:2](=O)[CH3:1]>>CP(F)C(O)[OH:3].O=[C:2]=[CH2:1]
broken C1–H4, C2–O3; formed O3–H4
Ea = 326 ± 3 kJ/mol   reaction energy +165 ± 3 kJ/mol

---

CC1=CC[CH:3]([CH3:4])[N:2]1C=[CH2:1]>>CC(=C/C[CH:3]=[CH2:4])/[N:2]=C/[CH3:1]
broken N2–C3, C4–H5; formed C1–H5
Ea = 225 ± 3 kJ/mol   reaction energy +61 ± 3 kJ/mol

CC1=CC[CH:3]([CH3:4])[N:2]1C=[CH2:1]>>CC(=C/C[CH:3]=[CH2:4])/[N:2]=C\[CH3:1]
broken N2–C3, C4–H5; formed C1–H5
Ea = 241 ± 3 kJ/mol   reaction energy +66 ± 3 kJ/mol

CC1N([CH:2]=[CH2:1])[C:3](C)=C[CH2:4]1>>C[C@H]1N2[C@H:2]([CH3:1])[C@:3]2(C)C=[CH:4]1
broken C4–H5; formed C1–H5, C2–C3
Ea = 246 ± 3 kJ/mol   reaction energy +47 ± 3 kJ/mol

CC1CC=C([CH3:3])N1[CH:2]=[CH2:1]>>CC1CC=C2N1[CH2:2][CH2:1][CH2:3]2
broken C3–H4; formed C1–C3, C2–H4
Ea = 320 ± 9 kJ/mol   reaction energy -40 ± 3 kJ/mol

C=C[N:1]1C(C)=C[CH2:2][CH:3]1C>>C=C/[N:1]=C(C)/C=[CH:2]\[CH2:3]C
broken N1–C3, C2–H4; formed C3–H4
Ea = 330 ± 3 kJ/mol   reaction energy +59 ± 3 kJ/mol